Ring opening, calculated (gas phase, electronic energies)

barrier, reaction energy in kcal/mol
CC1C#[N+]C=C1[O-]>>CC=C=NC=C=O  5.6 ± 2.1  -26.4 ± 2.1
O=NC1=C(F)C1>>C=C(F)C#[N+][O-]  11.1 ± 0.4  -51.2 ± 0.4
FC1=C(F)ON1>>N=C(F)C(=O)F  14.5 ± 2.0  -89.9 ± 0.4
COC1(C)CC=C1C(C)C>>C=C/C(=C(\C)OC)C(C)C  32.2 ± 0.4  -4.1 ± 0.4
O=CO[C@]1(OC[SiH3])C=C[C@@H]1O>>O=CO/C(=C\C=C\O)OC[SiH3]  34.6 ± 0.8  -8.4 ± 0.8
COc1[nH]c[c-][nH+]1>>CO[C]NC=C=N  50.7 ± 0.6  19.1 ± 0.5